Calculated reactions, lowest barriers found (electronic energies, gas phase; products apart; ±0.7 kcal/mol)

**CC[C@@H]1O[C@@](C)(Cl)[Si@H](C)S1**

| product | barrier (kcal/mol) | reaction energy (kcal/mol) |
|---|---|---|
| C=C1O[C@@H](CC)S[Si@H]1C.Cl | 38.3 | +20.7 |
| CCC1OC(C)=[Si](C)S1.Cl | 50.8 | +46.3 |
| C/C=C/O[C@@](C)(Cl)[Si@H](C)S | 53.6 | +18.5 |
| CC[C@@H]1O[Si@@](C)([C@@H](C)Cl)S1 | 56.9 | -27.3 |
| C=C(Cl)[Si@H](C)S[C@@H](O)CC | 68.5 | +13.4 |

**CC1(O)SCC(=O)C1=O**

| product | barrier (kcal/mol) | reaction energy (kcal/mol) |
|---|---|---|
| CC(=O)C(=O)C(=O)CS | 48.5 | +6.8 |
| C=C(O)C(=O)C(=O)CS | 51.8 | +9.8 |
| C=C1SCC(=O)C1=O.O | 62.7 | +13.3 |
| C=C(O)SCC(O)=C=O | 68.3 | +36.5 |
| C[C@@]12O[C@@](O)(CS1)C2=O | 68.5 | +15.6 |
| CC1(O)SC=C(O)C1=O | 75.1 | -3.1 |
| C.O=C1CSC(=O)C1=O | 92.2 | +11.8 |